Loss of hydrogen chloride, calculated (gas phase, no zero-point energy; closed-shell steps only; from a machine-learned potential, ±0.5 kcal/mol)

barrier in kcal/mol
CCN[C@](O)(Cl)[C@H](C)Br | CCNC(=O)C(C)Br.Cl | 12.7
O[SiH2]C(O)(F)Cl | Cl.O=C(F)[SiH2]O | 20.2
ClC1CPON1 | C1=CPON1.Cl | 32.5
CC(Cl)C(C)(N)N | C=CC(C)(N)N.Cl | 52.6
O=S(=O)(Cl)CCCl | Cl.O=S(=O)=CCCl | 57.2
CCCOC(SCl)C1=CCC1 | CCCOC(=S)C1=CCC1.Cl | 58.5
NCC(Cl)(CCCCBr)N=O | Cl.NC/C(=C\CCCBr)N=O | 59.1
N=C1C[C@H](Cl)[C@H]1N | Cl.N=C1CC=C1N | 60.8
O=S(=O)(Cl)CCCl | C=CS(=O)(=O)Cl.Cl | 66.0
C=CSC(C)(C)C(=C)Cl | C#CC(C)(C)SC=C.Cl | 73.0
C=NC(=S)C(C)(N)C(=C)Cl | C#CC(C)(N)C(=S)N=C.Cl | 77.8
CO[C@H]1[C@H](C)[C@@]1(F)Cl | COC1C(C)=C1F.Cl | 78.1